Calculated relative energies of isomers, kcal/mol (electronic energies, gas phase; best shapes found; machine-learned potential)

| isomer | energy |
|---|---|
| CC(=O)C1NCC[SiH2]1 | 0.0 |
| C/C(O)=C1\NCC[SiH2]1 | 10.5 ± 0.6 |
| CC#CNCC[SiH2]O | 10.9 ± 0.6 |
| C=N/C([SiH2]C)=C(\C)O | 18.5 ± 0.6 |
| C=C[SiH2]C(=N)C(C)O | 19.9 ± 0.6 |
| C=C[SiH2]/C(N)=C(/C)O | 22.2 ± 0.6 |
| C/C(O)=C1\[NH2+]CC[SiH-]1 | 51.7 ± 0.6 |

---

| isomer | energy |
|---|---|
| CP1CCC(CN)C(=O)C1 | 0.0 |
| CP1CCC(CN)=C(O)C1 | 7.0 ± 0.7 |
| CP(C)CCC(=C=O)CN | 26.1 ± 0.7 |

---

| isomer | energy |
|---|---|
| N=C1CC(=O)C1S | 0.0 |
| N[C@]12CC(=O)[C@H]1S2 | 0.6 ± 0.5 |
| N=C1C=C(O)C1S | 5.9 ± 0.5 |
| [NH+]#CC/C([O-])=C\S | 43.5 ± 2.1 |

---

| isomer | energy |
|---|---|
| C=C(OCC)C(O)/C=C/C | 0.0 |
| C=CCC(O)C(=C)OCC | 1.0 ± 0.4 |
| C=C(OCC)[C@H]1C[C@H](C)O1 | 5.5 ± 0.4 |

---

| isomer | energy |
|---|---|
| CCN1C(=O)C[C@H](S)[C@H]1O | 0.0 |
| CCN(COC=S)C(C)=O | 17.2 ± 0.7 |
| CCN1COSCCC1=O | 21.4 ± 0.7 |
| CCN(CO)C(=O)CC=S | 22.4 ± 0.7 |
| CCN1COC1(O)CC=S | 50.4 ± 0.7 |
| CCN(CO)C1=CC(S)O1 | 57.5 ± 0.7 |
| CCN1CO[SH+][CH-]CC1=O | 60.2 ± 0.7 |

---

| isomer | energy |
|---|---|
| CC(=[OH+])Br | 0.0 |
| OC1C[Br+]1 | 9.6 ± 0.3 |
| C=C[OH+]Br | 64.0 ± 0.3 |

---

| isomer | energy |
|---|---|
| C=C1N[C@@H](CC)[C@@]1(C)Br | 0.0 |
| C#C[C@](C)(Br)[C@@H](N)CC | 11.6 ± 0.6 |
| CC[C@@H]1NC[C-]2[Br+][C@@]21C | 47.2 ± 0.6 |

---

| isomer | energy |
|---|---|
| CP(C)[C@]1(N)CC[C@](C)(O)O1 | 0.0 |
| CC(=O)CCC(N)(O)P(C)C | 3.9 ± 0.8 |
| C=C(O)CCC(N)(O)P(C)C | 17.1 ± 0.8 |

---

| isomer | energy |
|---|---|
| C=NC1=NC=C[C@H](C)[C@@H](C)C1 | 0.0 |
| C=C1C/C(=N/C)N=CCC1C | 0.1 ± 0.8 |
| C=NC1=NC=C[C@H](C)[C@H](C)C1 | 0.5 ± 0.8 |
| C=NC1=NCCC(C)C(=C)C1 | 3.0 ± 0.8 |
| C=N[C@]12C[C@@]1(C)[C@@H](C)CC=N2 | 7.1 ± 0.8 |
| C=CC/C=N\[C@@]1(N=C)C[C@@H]1C | 35.5 ± 0.8 |

---

| isomer | energy |
|---|---|
| CN/C(C)=C\C(=O)O | 0.0 |
| C/N=C(/C)C=C(O)O | 30.5 ± 0.6 |
| C=N/C(C)=C\C(O)O | 36.1 ± 0.6 |